[1,2] hydrogen shift, calculated barrier and reaction energy (electronic energies, gas phase; closed-shell steps only; machine-learned potential, ±0.02 eV)

(barrier, reaction energy; eV)
N#C/C=C/C[O-]>>N#C[CH-]CC=O  0.89  -0.31
C=C(C)CNC#CO>>C=C(C)C[NH+]=C=C[O-]  2.31  -0.34
CN1C(N)=C(O)C1(C)N>>CN1C(=[NH2+])[C@H]([O-])[C@@]1(C)N  2.53  0.32
C=C[C@H]1N=C(Cl)C(=O)[C@H]1C>>C=CC1=[NH+]C(Cl)=C([O-])C1C  2.68  0.67
CC(=O)[C@H]1CCC[C@@H]1C(=O)OO>>CC(=O)[C@H]1CCC[C@@H]1C(=O)[OH+][O-]  2.77  2.35
CN1CC1(C)CN>>C[NH+]1[CH-]C1(C)CN  2.86  1.93